[4+2] cycloaddition, calculated (gas phase, electronic energies; relative to separate molecules; closed-shell steps only; from a machine-learned potential)

barrier, reaction energy in kJ/mol
C1C2=C1SONO2.N=C=CC(N)=S>>N=C1C=C(N)S[C@@]23C[C@@]12ONOS3  35 ± 4  -281 ± 4
C/C=C(/O)N=S.CSc1nc(Br)co1>>C/C=C(/O)N1S[C@@]2(SC)N=C(Br)[C@@H]1O2  55 ± 4  -37 ± 4
CC=S.N#Cc1ccco1>>C[C@@H]1S[C@@]2(C#N)C=C[C@@H]1O2  56 ± 3  -44 ± 3
C/C=C(/O)N=S.CSc1nc(Br)co1>>CS[C@@]12OC=C(Br)N1SN=C(O)[C@@H]2C  110 ± 4  -102 ± 4
C#CC(=C)CC.C=CC1=CCN1>>CCC1=C=CC(C2=CCN2)CC1  126 ± 4  -69 ± 4
N#C/C(Br)=C\F.OC1=CC=NC1>>O[C@@]12CN=C[C@@H]1[C@H](F)C(Br)=C=N2  150 ± 4  60 ± 4
CC=S.N#Cc1ccco1>>C[C@@H]1N=C=C2OC=C[C@H]2S1  156 ± 3  138 ± 3
C=C/C(C)=C/Cl.N[SiH2]NC=O>>CC1=CCO[C@@H](N[SiH2]N)[C@@H]1Cl  159 ± 3  -35 ± 3
C=C=C=C.COCC(=O)O>>COCC1(O)CC#CCO1  184 ± 2  80 ± 2
CC1N=C(N)S1.N=C1C=CC1Br>>C[C@@H]1S[C@]2(N)NC3=C[C@@H]([C@H]3Br)N12  205 ± 4  171 ± 4
C=CCNCl.O=C1C=CCO1>>ClNC[C@@H]1C[C@H]2C=C(OC2)O1  252 ± 3  196 ± 3
C=CCNCl.O=C1C=CCO1>>ClNC[C@@H]1COC2=C[C@H]1CO2  280 ± 3  216 ± 3